Calculated reactions, lowest barriers found (electronic energies, gas phase; relative to separate molecules; ±0.03 eV)

# CC1C=C1C=O.NCC1=CB1
1. CC1C/C1=C\OB1C=C1CN; activation energy 0.78 eV   ΔE = -2.53 eV  (addition)
2. C/C=C\C1=COBC(CN)=C1; activation energy 0.86 eV   ΔE = -5.16 eV
3. C[C@H]1C2=COBC(CN)=C[C@@H]21; activation energy 0.91 eV   ΔE = -3.57 eV
4. C[C@H]1C(=C=O)[C@@H]1[C@H]1B[C@@H]1CN; activation energy 1.47 eV   ΔE = -0.99 eV  (addition)

# COC(O)C=O.ClC1=CCSS1
1. CO[C@H](C=O)O[C@]1(Cl)CCSS1; activation energy 2.31 eV   ΔE = -0.61 eV  (addition)
2. CO[C@H](C=O)O[C@H]1CSS[C@@H]1Cl; activation energy 2.65 eV   ΔE = -0.59 eV  (addition)